Calculated relative energies of isomers, kJ/mol (electronic energies, gas phase; best shapes found; from a machine-learned potential)

| isomer | energy |
|---|---|
| CC1=CCC(BN)C1=O | 0 |
| CC1=CCC(BN)=C1O | 31 ± 3 |
| C[C@H]1C(=O)[C@@H]2BN[C@H]1C2 | 34 ± 3 |
| C[C@]12CC[C@H](BN1)C2=O | 40 ± 3 |
| CC1=C(O)C(BN)C=C1 | 67 ± 3 |
| CC1=C([O-])C(B=[NH2+])CC1 | 272 ± 9 |

---

| isomer | energy |
|---|---|
| C=CC(=C)OC(=S)C=O | 0 |
| C=C[C@]12C[C@H](O1)C(=S)O2 | 29 ± 3 |
| C=C=C1CC(C(O)=S)O1 | 77 ± 3 |
| C=CC1(O)CC2=C(O1)S2 | 217 ± 3 |

---

| isomer | energy |
|---|---|
| C[C@H]1OC[C@@H](C=O)O1 | 0 |
| CC1(C=O)OCCO1 | 5 ± 1 |
| O=CC1COCCO1 | 32 ± 1 |
| O=C/C=C\OCCO | 53 ± 1 |
| O=CCOC/C=C\O | 65 ± 1 |
| O[C@@H]1[C@H]2COC[C@@H]1O2 | 87 ± 1 |

---

| isomer | energy |
|---|---|
| CC(=O)[C@H](C)CO[C@@H](N)Br | 0 |
| CCCOC(N)(Br)C(C)=O | 9 ± 3 |
| C=C(O)[C@H](C)CO[C@@H](N)Br | 47 ± 3 |

---

| isomer | energy |
|---|---|
| CC1=C[C@]2(C)C[C@@H]2CC1=O | 0 |
| CC1=C=C(C)C(C)CC1=O | 134 ± 2 |
| C=CCC(=O)C(C)C#CC | 137 ± 2 |
| CC#C[C@]1(C)[C@@H](C)[C@@H]1C=O | 160 ± 2 |
| CC1=C=C(C)C(C)C=C1O | 195 ± 2 |
| C=C1C2=C(C)[C@]2(O)C[C@H]1C | 247 ± 2 |

---

| isomer | energy |
|---|---|
| CC1=CC(CO)CO1 | 0 |
| C/C=C1/OCC1CO | 87 ± 1 |
| CC#CCC(O)CO | 93 ± 1 |
| CC#CC(CO)CO | 106 ± 1 |
| C/C(O)=C1/CC1CO | 108 ± 1 |
| CC#CC(O)CCO | 111 ± 1 |